Computed reactions and their energies (gas phase, electronic energies; relative to separate molecules; products apart, ions in contact)

reaction, reaction energy (eV)
C/C(O)=C/c1ccc(C)cc1 >> CC(=O)/C=C1/C=CC(C)=CC1  +0.81 ± 0.02
C/C(O)=C/c1ccc(C)cc1 >> C.Cc1ccc(C=C=O)cc1  +0.74 ± 0.02
[BH3-]N=[N+]=NC(=O)CCCO >> O=C=NCCCO.[BH3-][N+]#N  -2.31 ± 0.03
[BH3-]N=[N+]=NC(=O)CCCO >> [BH3-]N=[N+]=N/C(O)=C/CCO  +0.81 ± 0.03
O=NS[C@]12C[C@H]1O2 >> O=CCC#[S+].[N-]=O  -0.67 ± 0.09
O=NS[C@]12C[C@H]1O2 >> O=NOC1CC1=S  -0.66 ± 0.02
O=NS[C@]12C[C@H]1O2 >> C=CC(=O)SN=O  -2.56 ± 0.02
O=NS[C@]12C[C@H]1O2 >> O=NCC1OC1=S  -1.40 ± 0.02
CC1(O)C=NO1.CC1NN=C1S >> C[C@H]1NN=C1S[C@H]1NO[C@@]1(C)O  -0.76 ± 0.04